Computed reactions, easiest found (gas phase, electronic energies; ±0.8 kcal/mol)

reaction, barrier, reaction energy (kcal/mol)
CC(N)=C=C=C1NCOC1C>>CC(=N)C#C[C@H]1NCO[C@H]1C  52.2  -5.2
CC(N)=C=C=C1NCOC1C>>CC(=[NH2+])C=C=C1[N-]COC1C  55.8  9.6
CC(N)=C=C=C1NCOC1C>>CC([NH-])=C=CC1=[NH+]COC1C  58.9  18.9
CC(N)=C=C=C1NCOC1C>>C=NC(=C=C=C(C)N)C(C)O  68.1  5.8
CC(N)=C=C=C1NCOC1C>>C=CC(=C=C=C(C)N)NCO  69.1  3.3
CC(N)=C=C=C1NCOC1C>>C[C@H](N)C#C[C@]12C[C@H]1OCN2  73.7  13.3